Computed reactant, transition state and product (gas phase, electronic energies; machine-learned potential, ±0.5 kcal/mol)

C=CBC1(C)CC1 → C=CB1CCC1C

Start (Å)
C 0.1 -1.8 -2.0
C 0.4 -2.1 -0.7
B 0.6 -0.9 0.3
C 0.0 0.5 0.4
C -0.9 1.0 -0.7
C -0.4 0.9 1.8
C 0.8 1.5 1.2
H 0.0 -2.6 -2.7
H -0.1 -0.8 -2.4
H 0.5 -3.1 -0.4
H 1.3 -1.2 1.3
H -1.3 2.0 -0.4
H -1.7 0.4 -1.0
H -0.3 1.2 -1.6
H -1.3 1.4 1.8
H -0.3 0.1 2.6
H 1.7 1.2 1.6
H 0.7 2.5 0.9

Saddle point (Å), 39.5 kcal/mol above the start
C -0.7 -1.9 -1.7
C -0.3 -1.9 -0.4
B 0.3 -0.7 0.4
C 0.4 0.8 -0.1
C 0.1 1.5 -1.3
C -0.1 -0.0 1.9
C 0.4 1.3 1.3
H -1.2 -2.8 -2.2
H -0.7 -1.0 -2.3
H -0.4 -2.9 0.1
H 1.5 -0.8 0.7
H 0.3 2.6 -1.2
H -0.9 1.4 -1.5
H 0.7 1.1 -2.1
H -1.2 0.1 2.0
H 0.3 -0.4 2.8
H 1.5 1.5 1.7
H -0.2 2.2 1.5

Product (Å), -5.6 kcal/mol from the start
C -0.9 -1.8 -1.6
C -0.9 -1.7 -0.3
B 0.0 -0.7 0.4
C 0.7 0.6 -0.0
C 0.4 1.4 -1.3
C 0.2 -0.3 2.0
C 0.2 1.2 1.3
H -1.4 -2.6 -2.1
H -0.3 -1.2 -2.2
H -1.5 -2.4 0.3
H 1.8 0.5 0.1
H 0.7 2.4 -1.3
H -0.7 1.4 -1.5
H 0.8 0.9 -2.2
H -0.6 -0.5 2.7
H 1.1 -0.5 2.4
H 0.8 1.9 1.8
H -0.8 1.6 1.2

Bond lengths, start to saddle to product (Å; atoms in order): B3–H11 1.20, 1.24, 2.20; C4–C6 1.54, 2.14, 2.26; B3–C6 2.52, 1.71, 1.58; C4–H11 2.32, 2.07, 1.09


C/N=C(\S)C(C)C → C=NC(=S)C(C)C.[H][H] (loss of hydrogen)

Start (Å)
C -1.2 -0.2 -2.3
N -0.8 -0.3 -0.9
C 0.0 0.5 -0.4
S 0.9 1.8 -1.1
C 0.4 0.3 1.1
C 1.6 -0.7 1.2
C -0.8 -0.1 2.0
H -1.9 -1.0 -2.5
H -0.3 -0.4 -2.9
H -1.6 0.8 -2.5
H 0.5 1.6 -2.4
H 0.8 1.3 1.4
H 1.9 -0.8 2.2
H 2.4 -0.4 0.6
H 1.2 -1.7 0.8
H -1.6 0.6 1.9
H -1.1 -1.1 1.6
H -0.4 -0.2 3.0

Saddle point (Å), 53.0 kcal/mol above the start
C -1.3 -0.1 -2.1
N -0.8 -0.3 -0.9
C 0.0 0.6 -0.3
S 0.7 1.8 -1.2
C 0.4 0.3 1.1
C 1.5 -0.7 1.2
C -0.8 -0.1 2.0
H -1.7 -1.0 -2.6
H 0.0 0.1 -3.0
H -1.6 0.9 -2.4
H 0.5 0.7 -2.7
H 0.8 1.3 1.5
H 1.8 -0.9 2.2
H 2.4 -0.4 0.6
H 1.1 -1.7 0.8
H -1.6 0.7 1.9
H -1.2 -1.0 1.6
H -0.5 -0.3 3.0

Product (Å), 32.6 kcal/mol from the start
C -1.6 -0.1 -1.6
N -0.5 -0.4 -0.9
C 0.2 0.6 -0.3
S 0.8 1.9 -1.1
C 0.4 0.4 1.2
C 1.5 -0.7 1.4
C -0.9 0.0 1.9
H -2.1 -0.9 -2.1
H 0.7 -0.3 -4.3
H -2.0 0.9 -1.6
H 0.8 0.2 -3.8
H 0.8 1.3 1.6
H 1.7 -0.9 2.4
H 2.4 -0.4 0.9
H 1.1 -1.6 0.9
H -1.6 0.8 1.8
H -1.3 -0.9 1.5
H -0.7 -0.1 3.0

Bond lengths, start to saddle to product (Å; atoms in order): C1–H9 1.09, 1.64, 3.60; S4–H11 1.34, 1.87, 3.20; H9–H11 2.18, 0.85, 0.74


CO[C@@]1(C)P[C@@H]1O → COC(C)(P)C=O

Start (Å)
C 1.2 1.5 -1.0
O -0.1 1.1 -0.6
C -0.2 -0.1 0.0
C -0.1 -1.3 -0.9
P 0.6 -0.3 1.8
C -1.2 -0.1 1.1
O -2.0 -1.3 1.1
H 1.2 2.5 -1.4
H 1.5 0.8 -1.9
H 2.0 1.4 -0.2
H 0.9 -1.3 -1.4
H -0.2 -2.2 -0.4
H -0.9 -1.2 -1.7
H 0.7 1.0 2.0
H -1.6 0.8 1.3
H -2.2 -1.5 2.1

Saddle point (Å), 41.5 kcal/mol above the start
C 1.3 1.4 -1.0
O -0.0 1.1 -0.6
C -0.2 -0.1 0.1
C -0.2 -1.3 -0.8
P 0.8 -0.6 1.7
C -1.5 0.1 0.7
O -2.1 -0.8 1.5
H 1.3 2.3 -1.4
H 1.7 0.6 -1.7
H 2.0 1.4 -0.1
H 0.8 -1.5 -1.1
H -0.6 -2.2 -0.4
H -0.7 -1.0 -1.8
H 0.4 0.6 2.4
H -2.1 1.0 0.6
H -1.2 -1.3 1.8

Product (Å), -7.5 kcal/mol from the start
C 1.2 1.2 -1.2
O -0.0 1.2 -0.5
C -0.3 -0.0 0.2
C -0.2 -1.3 -0.7
P 0.9 -0.2 1.7
C -1.7 0.2 0.7
O -2.5 -0.7 0.9
H 1.3 2.2 -1.6
H 1.2 0.5 -2.0
H 2.1 0.9 -0.6
H 0.8 -1.6 -0.9
H -0.7 -2.1 -0.2
H -0.8 -1.1 -1.6
H 0.2 0.7 2.5
H -1.9 1.2 1.0
H 0.2 -1.4 2.2

Changing bonds at start, saddle and product (Å; atoms numbered as listed): P5–C6 1.89, 2.58, 2.75; O7–H16 0.96, 1.05, 3.04; P5–H16 3.04, 2.14, 1.41